Easiest reactions found, calculated (gas phase, no zero-point energy; relative to the pair in contact; products in contact; from a machine-learned potential, ±1.8 kJ/mol)

reaction, barrier, reaction energy (kJ/mol)
N=C=NCN.[Cl-]>>N#C[NH-].NCCl,111,46